NC(=O)CCCl with 6 partners: lowest computed barriers found (gas phase, no zero-point energy; reactants and products apart; ±0.8 kcal/mol)

| partner | products | barrier (kcal/mol) | reaction energy (kcal/mol) |
|---|---|---|---|
| vinyl alcohol | CC=O.N=C(O)CCCl | 16.4 | 2.6 |
| N,N-dimethylvinylamine | CC(OC(=N)CCCl)N(C)C | 21.8 | -5.5 |
| ozone | N=C(CCCl)OOOO | 24.7 | 21.9 |
| hydroxylamine | NOC(N)(O)CCCl | 37.1 | -1.6 |
| isoprene | C=CC(C)(C)O/C(N)=C\CCl | 43.6 | 11.8 |
| 1-methoxybutadiene | CO/C=C\CCOC(=N)CCCl | 49.0 | 0.5 |